Calculated relative energies of isomers, kJ/mol (gas phase, electronic energies; best shapes found; ±3 kJ/mol)

CC(ON=O)OB(O)O  0
CC(O[N+](=O)[O-])B(O)O  232
CC(O)B(O)O[N+](=O)[O-]  282